Computed reactions, easiest found (electronic energies, gas phase; reactants and products apart; closed-shell steps only; ±0.6 kcal/mol)

reaction, reaction energy, barrier (kcal/mol)
CN(C)N1CCC1CF>>CN(C)N1CCC(F)C1,-17.3,63.7
CN(C)N1CCC1CF>>C=C1CCN1N(C)C.F,8.0,67.6
NOC1=COC1.O=C1C=NC1=S>>NO[C@@]12CO[C@@H]1OC1=CN=C1S2,-4.0,27.5